Easiest reactions found, calculated (electronic energies, gas phase; relative to separate molecules; ±0.6 kcal/mol)

reaction, reaction energy, barrier (kcal/mol)
C=CO.CC(=O)C(F)F>>CC(O)(CC=O)C(F)F  -26.1  14.0
C=CO.CC(=O)C(F)F>>C=C(OC(C)O)C(F)F  -8.8  33.1
C=CO.CC(=O)C(F)F>>C=COC(C)(O)C(F)F  -11.0  37.2
C=CO.CC(=O)C(F)F>>C=C(OCCO)C(F)F  +2.1  48.1
C=CO.CC(=O)C(F)F>>CC(OCCO)=C(F)F  +5.9  55.8
C=CO.CC(=O)C(F)F>>CCC(O)C(=O)C(F)F  -21.2  66.5